Computed reactant, transition state and product (electronic energies, gas phase; from a machine-learned potential, ±2 kJ/mol)

CCC(C)(CCl)ON → C=C(CC)CCl.NO

20
reactant, positions in Å
C 0.75 -2.00 0.32
C -0.22 -1.07 -0.39
C -0.25 0.37 0.13
C -0.80 0.45 1.54
C 1.14 0.98 0.01
Cl 1.16 2.73 0.39
O -1.21 1.12 -0.63
N -0.76 1.28 -1.99
H 1.79 -1.71 0.16
H 0.57 -2.03 1.40
H 0.64 -3.02 -0.05
H -1.24 -1.46 -0.30
H 0.02 -1.03 -1.45
H -0.13 -0.04 2.24
H -1.77 -0.03 1.59
H -0.91 1.49 1.84
H 1.51 0.87 -1.00
H 1.82 0.50 0.71
H -1.57 1.04 -2.53
H -0.63 2.29 -2.08

20
transition state, 277 kJ/mol above the reactant
C 0.66 -2.37 0.50
C -0.09 -1.27 -0.25
C 0.14 0.08 0.36
C -0.66 0.54 1.41
C 1.43 0.72 -0.05
Cl 1.67 2.36 0.59
O -1.13 1.24 -0.78
N -1.24 1.97 -1.97
H 1.74 -2.21 0.48
H 0.35 -2.40 1.55
H 0.46 -3.34 0.06
H -1.16 -1.47 -0.23
H 0.21 -1.26 -1.30
H -0.24 1.28 2.09
H -1.36 -0.16 1.84
H -1.32 1.28 0.50
H 1.47 0.80 -1.13
H 2.27 0.13 0.30
H -2.19 1.87 -2.31
H -1.07 2.95 -1.75

20
product, +80 kJ/mol relative to the reactant
C 0.95 -2.46 0.58
C -0.14 -1.51 0.09
C -0.02 -0.12 0.64
C -0.95 0.42 1.43
C 1.23 0.59 0.20
Cl 1.30 2.32 0.66
O -1.11 1.24 -1.95
N -0.96 2.66 -2.13
H 1.94 -2.16 0.25
H 0.96 -2.50 1.67
H 0.78 -3.47 0.21
H -1.12 -1.91 0.35
H -0.10 -1.46 -1.01
H -0.86 1.42 1.82
H -1.83 -0.15 1.70
H -1.34 1.10 -1.03
H 1.31 0.56 -0.88
H 2.11 0.13 0.64
H -1.87 3.06 -1.94
H -0.34 2.98 -1.39

Changing bonds at start, saddle and product (Å; atoms numbered as listed): C3–O7 1.43, 2.06, 3.12; C4–H16 1.09, 1.35, 2.57; O7–H16 2.52, 1.29, 0.96


C[C@H](S)[C@@]1(N)OCO[C@@H]1Cl → C=O.C[C@H](S)[C@](N)(Cl)C=O (loss of formaldehyde)

20
reactant, positions in Å
C 2.12 -0.38 0.45
C 0.77 -0.87 -0.04
S 0.79 -1.07 -1.86
C -0.37 0.08 0.38
N -0.43 0.08 1.80
O -0.12 1.39 -0.18
C -1.11 1.67 -1.14
O -1.72 0.43 -1.46
C -1.70 -0.31 -0.29
Cl -3.14 0.09 0.73
H 2.17 -0.37 1.54
H 2.33 0.62 0.07
H 2.91 -1.05 0.10
H 0.53 -1.84 0.39
H 1.86 -1.87 -1.85
H -1.23 0.62 2.12
H 0.41 0.49 2.19
H -0.67 2.06 -2.04
H -1.86 2.35 -0.72
H -1.79 -1.36 -0.52

20
transition state, 179 kJ/mol above the reactant
C 1.99 -0.50 0.97
C 0.73 -1.04 0.29
S 1.07 -1.61 -1.41
C -0.40 -0.07 0.31
N -0.54 0.78 1.27
O 0.27 1.18 -1.36
C -0.71 1.96 -1.43
O -2.25 1.01 -0.63
C -1.67 -0.16 -0.55
Cl -2.65 -1.41 0.42
H 1.82 -0.29 2.03
H 2.32 0.40 0.46
H 2.78 -1.24 0.91
H 0.34 -1.91 0.83
H 1.32 -2.88 -1.03
H -1.37 1.36 1.20
H 0.18 0.97 1.95
H -1.22 2.12 -2.38
H -0.83 2.76 -0.69
H -1.46 -0.69 -1.48

20
product, +61 kJ/mol relative to the reactant
C 1.71 -0.20 0.56
C 0.64 -1.29 0.63
S 0.89 -2.35 -0.82
C -0.75 -0.66 0.74
N -0.87 0.09 1.92
O 0.75 1.81 -2.36
C -0.06 2.70 -2.26
O -1.72 1.24 -0.33
C -1.15 0.19 -0.46
Cl -2.04 -2.01 0.64
H 1.63 0.46 1.42
H 1.60 0.39 -0.35
H 2.69 -0.66 0.55
H 0.79 -1.90 1.52
H -0.03 -3.27 -0.53
H -1.68 0.70 1.90
H -0.87 -0.48 2.75
H -0.75 2.94 -3.08
H -0.16 3.30 -1.34
H -0.90 -0.24 -1.43

Bond lengths, start to saddle to product (Å; atoms in order): C4–O6 1.44, 2.19, 4.24; C7–O8 1.42, 1.97, 2.93; C9–Cl10 1.81, 1.86, 2.62; C4–Cl10 2.79, 2.62, 1.87


CO[C@H](O)[C@@H](O)C(=O)O → CO.O=CC(O)C(=O)O (loss of methanol)

17
reactant, positions in Å
C 1.42 0.74 -1.81
O 0.68 1.48 -0.84
C 0.23 0.78 0.27
O 1.27 0.21 1.03
C -0.74 -0.37 -0.05
O -0.12 -1.45 -0.70
C -1.38 -0.86 1.23
O -1.22 -1.96 1.67
O -2.14 0.08 1.81
H 0.76 0.10 -2.41
H 2.18 0.12 -1.34
H 1.88 1.48 -2.45
H -0.32 1.52 0.85
H 1.83 0.93 1.33
H -1.52 0.04 -0.70
H 0.03 -2.13 -0.03
H -2.48 -0.31 2.63

17
transition state, 184 kJ/mol above the reactant
C 1.01 1.00 -1.85
O 1.05 1.42 -0.47
C 0.29 0.61 0.69
O 1.41 0.34 1.35
C -0.43 -0.62 0.12
O 0.50 -1.59 -0.22
C -1.40 -1.11 1.19
O -1.28 -2.10 1.84
O -2.42 -0.24 1.32
H 0.03 1.24 -2.25
H 1.21 -0.06 -1.93
H 1.76 1.58 -2.37
H -0.39 1.37 1.10
H 1.84 0.99 0.24
H -1.02 -0.35 -0.75
H 1.19 -1.53 0.46
H -2.99 -0.58 2.03

17
product, +41 kJ/mol relative to the reactant
C 1.07 1.03 -2.25
O 1.09 1.67 -0.99
C 0.25 0.45 1.39
O 1.37 0.32 1.80
C -0.37 -0.62 0.50
O 0.58 -1.56 0.12
C -1.53 -1.25 1.27
O -1.55 -2.35 1.73
O -2.54 -0.36 1.38
H 0.11 1.27 -2.71
H 1.16 -0.05 -2.15
H 1.86 1.40 -2.90
H -0.38 1.31 1.64
H 1.94 1.50 -0.58
H -0.79 -0.12 -0.37
H 1.32 -1.47 0.73
H -3.23 -0.79 1.89

Changing bonds at start, saddle and product (Å; atoms numbered as listed): O2–C3 1.39, 1.61, 2.80; O4–H14 0.96, 1.35, 2.72; O2–H14 2.52, 1.15, 0.96